Calculated reaction energies (electronic energies, gas phase; reactants and products apart)

Reactant: C/C=C/C(F)F.Cl
Product: CCC(Cl)C(F)F
Reaction energy: -73 ± 2 kJ/mol

Reactant: C=CC.Cl
Product: CC(C)Cl
Reaction energy: -90 ± 1 kJ/mol

Reactant: C=CC.Cl
Product: CCCCl
Reaction energy: -79 ± 1 kJ/mol

Reactant: C=CC.Cl
Product: C.C=CCl
Reaction energy: 18 ± 1 kJ/mol

Reactant: C=CC.Cl
Product: C=C(C)Cl.[H][H]
Reaction energy: 65 ± 1 kJ/mol

Reactant: C=CC.Cl
Product: C/C=C\Cl.[H][H]
Reaction energy: 72 ± 1 kJ/mol

Reactant: C/C=C\CCO.Cl
Product: CC(Cl)CCCO
Reaction energy: -83 ± 2 kJ/mol

Reactant: C/C=C\CCO.Cl
Product: C=CCCCO.Cl
Reaction energy: 9 ± 2 kJ/mol

Reactant: C/C=C\CCO.Cl
Product: CCC(Cl)CCO
Reaction energy: -84 ± 2 kJ/mol

Reactant: C=C(C)C#N.Cl
Product: C=C(C)C(=N)Cl
Reaction energy: -22 ± 2 kJ/mol

Reactant: C=C(C)C#N.Cl
Product: CC(=C=N)CCl
Reaction energy: 39 ± 2 kJ/mol

Reactant: C=C(C)C#N.Cl
Product: CC(C)(Cl)C#N
Reaction energy: -63 ± 2 kJ/mol

Reactant: C=C(C)C#N.Cl
Product: CC(C#N)CCl
Reaction energy: -65 ± 2 kJ/mol

Reactant: C=C(C)C#N.Cl
Product: C/C(C#N)=C/Cl.[H][H]
Reaction energy: 83 ± 2 kJ/mol

Reactant: C/C=C/Cl.Cl
Product: CCC(Cl)Cl
Reaction energy: -71 ± 1 kJ/mol

Reactant: C=C(C)c1ccc(F)cc1.Cl
Product: CC(C)(Cl)c1ccc(F)cc1
Reaction energy: -73 ± 3 kJ/mol

Reactant: C=C(C)c1ccc(F)cc1.Cl
Product: CC(CCl)c1ccc(F)cc1
Reaction energy: -66 ± 3 kJ/mol

Reactant: C=C(C)c1ccc(F)cc1.Cl
Product: C=C(C)[C@H]1C=C[C@](F)(Cl)C=C1
Reaction energy: 76 ± 3 kJ/mol

Reactant: C=C(C)c1ccc(F)cc1.Cl
Product: C=C(C)C1(Cl)C=CC(F)=CC1
Reaction energy: 78 ± 3 kJ/mol

Reactant: C=C(C)c1ccc(F)cc1.Cl
Product: C=C(C)C1=CC=C(F)CC1Cl
Reaction energy: 49 ± 3 kJ/mol

Reactant: C=C(C)c1ccc(F)cc1.Cl
Product: C=C(C)[C@]1(Cl)C=C[C@H](F)C=C1
Reaction energy: 85 ± 3 kJ/mol

Reactant: C=C(C)c1ccc(F)cc1.Cl
Product: C=C(C)C1=CCC(F)(Cl)C=C1
Reaction energy: 51 ± 3 kJ/mol

Reactant: C=C(C)c1ccc(F)cc1.Cl
Product: C=C(C)[C@@H]1C=CC(F)=C[C@H]1Cl
Reaction energy: 76 ± 3 kJ/mol

Reactant: C=C(C)c1ccc(F)cc1.Cl
Product: C=C(C)C1=CC=C(F)C(Cl)C1
Reaction energy: 53 ± 3 kJ/mol